[R]c1ccc(CC)[nH]1 ([1,5] hydrogen shift): calculated barriers for 5 substituents R (gas phase, electronic energies; closed-shell steps only; lowest routes found; machine-learned potential, ±0.6 kcal/mol)

R = amino: CCc1ccc(N)[nH]1 → CCC1C=CC(N)=N1

barrier, kcal/mol
CCc1ccc(N)[nH]1 → CCC1C=CC(N)=N1: 45.7
CCc1ccc(O)[nH]1 → CCC1C=CC(O)=N1: 46.4
CCc1ccc[nH]1 → CCC1C=CC=N1: 48.2
CCc1ccc(C(C)=O)[nH]1 → CCC1C=CC(C(C)=O)=N1: 52.7
CCc1ccc(B(O)O)[nH]1 → CCC1C=CC(B(O)O)=N1: 58.0